Lowest calculated barriers found (electronic energies, gas phase; relative to separate molecules; products apart, ions in contact; closed-shell steps only)

{"reactant": "C=[O+]CC(N)=O", "reactions_kcal_mol": [{"product": "C=[O+]C.N=C=O", "barrier": 52, "reaction_energy": -3, "error": 1, "type": "loss of isocyanic acid"}, {"product": "COCC1=[NH+]O1", "barrier": 84, "reaction_energy": 76, "error": 1}]}


{"reactant": "C#CC#COCNC(Cl)Cl", "reactions_kcal_mol": [{"product": "C#CC=C=O.C=NC(Cl)Cl", "barrier": 20, "reaction_energy": -8, "error": 1}, {"product": "C#CC#COC/N=C/Cl.Cl", "barrier": 35, "reaction_energy": 12, "error": 1, "type": "loss of hydrogen chloride"}, {"product": "C#CC(=C=O)CNC(Cl)Cl", "barrier": 35, "reaction_energy": -33, "error": 1, "type": "[1,3] shift of a group"}]}


{"reactant": "CC1CN=NS1.O=C1N(CCO)N2CP12", "reactions_kcal_mol": [{"product": "C[C@@H]1C=NN([C@]2(O)N(CCO)N3CP32)S1", "barrier": 44, "reaction_energy": 12, "error": 1, "type": "addition"}]}


{"reactant": "CCC[C@@]1(N)SCO[C@H]1C", "reactions_kcal_mol": [{"product": "CCCC(=N)C(C)OCS", "barrier": 39, "reaction_energy": 15, "error": 1}, {"product": "C=CC(N)(CCC)SCO", "barrier": 72, "reaction_energy": 16, "error": 1}, {"product": "CCC/C(N)=C(\\C)OCS", "barrier": 74, "reaction_energy": 16, "error": 1}, {"product": "CC[C@@H]1SCO[C@@H](C)[C@@H]1N", "barrier": 77, "reaction_energy": 2, "error": 1}, {"product": "C[CH-][OH+]CSC(=N)CCC", "barrier": 99, "reaction_energy": 94, "error": 1}]}


{"reactant": "N[C@@H]1C[C@]1(Cl)[SiH]1CC1", "reactions_kcal_mol": [{"product": "N[C@@H]1C[C@]12CC[Si@H]2Cl", "barrier": 44, "reaction_energy": -46, "error": 1}, {"product": "N/C=C/C(Cl)[SiH]1CC1", "barrier": 63, "reaction_energy": -9, "error": 1}, {"product": "N[C@@H]1C[C@H]1[Si]1(Cl)CC1", "barrier": 64, "reaction_energy": -39, "error": 1}, {"product": "CC(N)C(Cl)=[Si]1CC1", "barrier": 67, "reaction_energy": 21, "error": 2}, {"product": "Cl.NC1C=C1[SiH]1CC1", "barrier": 69, "reaction_energy": 35, "error": 1, "type": "loss of hydrogen chloride"}, {"product": "CC(Cl)(C=N)[SiH]1CC1", "barrier": 89, "reaction_energy": -11, "error": 1}]}


{"reactant": "O=C(CCl)CC(F)S", "reactions_kcal_mol": [{"product": "C=C(O)CCl.FC=S", "barrier": 42, "reaction_energy": 29, "error": 1}, {"product": "O[C@@]1(CCl)C[C@@H](F)S1", "barrier": 45, "reaction_energy": 3, "error": 1}, {"product": "F.O=C(CCl)CC=S", "barrier": 47, "reaction_energy": 13, "error": 1, "type": "loss of hydrogen fluoride"}, {"product": "F.O=C(/C=C/S)CCl", "barrier": 57, "reaction_energy": 9, "error": 1, "type": "loss of hydrogen fluoride"}, {"product": "O/C(=C/C(F)S)CCl", "barrier": 67, "reaction_energy": 10, "error": 1, "type": "[1,3] hydrogen shift"}, {"product": "CCl.O=C1CC(F)S1", "barrier": 74, "reaction_energy": 9, "error": 1, "type": "loss of chloromethane"}]}


{"reactant": "N=C1OCCC1(N)N", "reactions_kcal_mol": [{"product": "N.N=C1CCOC1=N", "barrier": 62, "reaction_energy": 18, "error": 1, "type": "loss of ammonia"}, {"product": "N=COCCC(=N)N", "barrier": 74, "reaction_energy": 6, "error": 1}, {"product": "N#CC(N)(N)CCO", "barrier": 75, "reaction_energy": 9, "error": 1}, {"product": "N.N=C1OCC=C1N", "barrier": 79, "reaction_energy": 10, "error": 1, "type": "loss of ammonia"}, {"product": "NC1(N)C=NOCC1", "barrier": 128, "reaction_energy": 42, "error": 1}]}


{"reactant": "NC(N)C(O)C(=O)Cl", "reactions_kcal_mol": [{"product": "N=CN.O/C=C(/O)Cl", "barrier": 32, "reaction_energy": 32, "error": 1}, {"product": "Cl.NC(N)C=O.[C-]#[O+]", "barrier": 38, "reaction_energy": 21, "error": 1}, {"product": "Cl.NC(N)C(O)=C=O", "barrier": 56, "reaction_energy": 38, "error": 1, "type": "loss of hydrogen chloride"}, {"product": "N.N=CC(O)C(=O)Cl", "barrier": 59, "reaction_energy": 17, "error": 1, "type": "loss of ammonia"}, {"product": "NC(N)C(Cl)C(=O)O", "barrier": 69, "reaction_energy": -11, "error": 1}]}